Computed barriers and reaction energies (gas phase, no zero-point energy; products apart; ±2 kJ/mol)

CC[P:2](C#[CH:1])[N:3]=[CH2:4]>>CC[P:2]=C=[CH2:1].[N:3]#[CH:4]
broken P2–N3, C4–H5; formed C1–H5
energy change 48 kJ/mol, activation energy 163 kJ/mol

C#C[P:1](N=[CH2:4])[CH2:2][CH3:3]>>C#C/[P:1]=N\[CH3:4].[CH2:2]=[CH2:3]
broken P1–C2, C3–H5; formed C4–H5
energy change 138 kJ/mol, activation energy 201 kJ/mol

C=N[P:2](C#[CH:1])[CH2:3][CH3:4]>>C=N[P:2]=C=[CH2:1].[CH2:3]=[CH2:4]
broken P2–C3, C4–H5; formed C1–H5
energy change 128 kJ/mol, activation energy 215 kJ/mol

CCP(C#[CH:1])N=[CH2:2]>>CCP1#C[CH2:1][CH:2]=N1
broken C2–H3; formed C1–C2, C1–H3
energy change 100 kJ/mol, activation energy 244 kJ/mol

C#[C:1][P:2](N=C)[CH2:3]C>>C#[CH:1].C=N/[P:2]=[CH:3]\C
broken C1–P2, C3–H4; formed C1–H4
energy change 136 kJ/mol, activation energy 363 kJ/mol